Calculated reactions (gas phase, electronic energies; ±0.6 kcal/mol)

CC/C(=C(\N)C#[CH:1])[OH:2] → CCC(C(N)=C=[CH2:1])=[O:2] ([1,5] hydrogen shift): broken O2–H3; formed C1–H3; barrier 38.2 kcal/mol, reaction energy -12.7 kcal/mol

C#C/C([NH2:1])=[C:2](\O)CC → C#CC(=[NH:1])[CH:2](O)CC (rearrangement): broken N1–H3; formed C2–H3; barrier 79.2 kcal/mol, reaction energy 0.4 kcal/mol

N/C(C#[CH:1])=[C:2](/O)C[CH3:3] → NC(=C=[CH2:1])[C:2]1(O)C[CH2:3]1 (rearrangement): broken C3–H4; formed C1–H4, C2–C3; barrier 85.0 kcal/mol, reaction energy 13.0 kcal/mol